Addition, calculated (gas phase, no zero-point energy; relative to separate molecules; closed-shell steps only; from a machine-learned potential)

barrier in kJ/mol
- Cl.Nc1ccc(C2=CC2)cc1 → Nc1ccc(C2(Cl)CC2)cc1: 66 ± 4
- C#N.OC1=CC1 → N=CC1C=C1O: 108 ± 2
- C=CC1=CC1.Cl → C=CC1(Cl)CC1: 117 ± 2
- C1=C(Cc2ccccc2)C1.Cl → ClC1(Cc2ccccc2)CC1: 119 ± 3
- C1=C(c2ccco2)C1.CO → OCC1(c2ccco2)CC1: 183 ± 9
- CO.FC(F)(F)c1ccc(C2=CC2)cc1 → CO[C@@H]1C[C@H]1c1ccc(C(F)(F)F)cc1: 183 ± 4
- C=CCC1=CC1.O=CO → C=CCC1(C(O)O)C=C1: 185 ± 2
- C=C(C)C1=CC1.CN → CC(C)(CN)C1=CC1: 214 ± 9
- CCO.O=[N+]([O-])C1=CC1 → OCCON(O)C1=CC1: 231 ± 9
- N#Cc1ccc(C2=CC2)cc1.O → N#CC1=C[C@@H](O)[C@H](C2=CC2)C=C1: 309 ± 4